Easiest reactions found, calculated (electronic energies, gas phase; reactants and products apart)

reaction, barrier, reaction energy (kcal/mol)
CO[C@]12S[C@H]1OC=C2C>>CO/C(C=S)=C(\C)C=O,20.9 ± 0.7,+2.2 ± 0.7
CO[C@]12S[C@H]1OC=C2C>>CSC1OC=C(C)C1=O,47.6 ± 0.7,-25.0 ± 0.6
O[C@H]1CCS[C@@H]1C#CS>>OC(C=C=C=S)CCS,36.1 ± 0.7,+14.4 ± 0.6
O[C@H]1CCS[C@@H]1C#CS>>O[C@H]1CCS[C@@H]1C=C=S,45.5 ± 0.6,-13.1 ± 0.6
O[C@H]1CCS[C@@H]1C#CS>>O=CCCSC=C=CS,50.5 ± 0.6,+10.1 ± 0.6
O[C@H]1CCS[C@@H]1C#CS>>OC(C=C=CS)CC=S,52.4 ± 0.8,+17.2 ± 0.6
O[C@H]1CCS[C@@H]1C#CS>>O.SC#CC1=CCCS1,65.4 ± 0.6,+9.2 ± 0.6
O[C@H]1CCS[C@@H]1C#CS>>O.SC#CC1C=CCS1,72.0 ± 0.6,+14.9 ± 0.6
O[C@H]1CCS[C@@H]1C#CS>>O/C=C\CSC=C=CS,78.5 ± 0.6,+15.8 ± 0.6
O[C@H]1CCS[C@@H]1C#CS>>O=CCCSCC#CS,86.0 ± 0.6,+11.2 ± 0.6
O[C@H]1CCS[C@@H]1C#CS>>CCSC(C#CS)C=O,93.5 ± 0.6,+11.2 ± 0.6
NNCC1=CC1.OC/C(O)=N/S>>NNCC1(C(O)(CO)N=S)CC1,12.2 ± 0.8,-26.2 ± 2.2
NNCC1=CC1.OC/C(O)=N/S>>NNC[C@H]1C[C@@H]1O/C(CO)=N\S,44.3 ± 0.9,-36.1 ± 0.8